Calculated reaction energies (gas phase, no zero-point energy; relative to separate molecules; products apart, ions in contact; closed-shell steps only)

# CC(F)CC1=CNCNC1
1. C=C(C=N)CC(C)F.C=N; reaction energy +1.21 ± 0.03 eV
2. C=N/C=C(\CN)CC(C)F; reaction energy +0.55 ± 0.03 eV
3. C=NC[C@@H](C=N)C[C@H](C)F; reaction energy +0.51 ± 0.03 eV
4. C=CF.CC1=CNCNC1; reaction energy +1.21 ± 0.03 eV

---

# C/C(Cl)=C1/BCC1C
1. CC#CC(C)CBCl; reaction energy -0.85 ± 0.03 eV
2. B/C(C(=C)C)=C(/C)Cl; reaction energy +0.10 ± 0.02 eV
3. B=CC(C)/C=C(\C)Cl; reaction energy +0.99 ± 0.02 eV

---

# C=NC(S)C(=C=O)C=N
1. C=[NH+]C1SC([O-])=C1C=N; reaction energy +0.16 ± 0.03 eV
2. C=[NH+]C([S-])C(=C=O)C=N; reaction energy +0.89 ± 0.03 eV
3. C=N[C@@H]1SC(=O)[C@H]1C=N; reaction energy -0.63 ± 0.03 eV
4. C=N[C@@H]([S-])[C@H](C#[O+])C=N; reaction energy +1.76 ± 0.09 eV
5. C#N.N=C/C(C=O)=C\S; reaction energy -0.15 ± 0.03 eV
6. N=CC#COC/N=C/S; reaction energy +1.52 ± 0.03 eV
7. N/C=C1\C(=O)C=NC1S; reaction energy -1.45 ± 0.03 eV
8. C=N/C(S)=C/C=N.[C-]#[O+]; reaction energy -0.18 ± 0.03 eV

---

# CB(CN)CNN
1. CB(C=N)CN.N; reaction energy -0.44 ± 0.02 eV

---

# C1=CC=c2cnc=1o2.CS/C=C(\C)O
1. CS[C@@H](C(C)=O)[C@H]1C=C=C2N=C[C@H]1O2; reaction energy -3.16 ± 0.04 eV
2. CS[C@@H](C(C)=O)[C@@]12C=NC(=C=CC1)O2; reaction energy -3.43 ± 0.04 eV

---

# C[C@@H]1C[C@]1(Cl)OC#N
1. C/C=C(/Cl)CN=C=O; reaction energy -1.51 ± 0.02 eV
2. CC1C=C1Cl.N=C=O; reaction energy +0.67 ± 0.02 eV
3. C=C(OC#N)C(C)Cl; reaction energy -0.47 ± 0.02 eV
4. CC(C)=C(Cl)OC#N; reaction energy -0.35 ± 0.02 eV
5. C[C@@H]1[C@@H]2C(=N)O[C@]12Cl; reaction energy +0.10 ± 0.02 eV

---

# C[C@@H]1C[C@@H]2SCC[C@]12N
1. C[C@@H]1C[C@@H]2SCC=C12.N; reaction energy +1.12 ± 0.03 eV
2. CC1CCSCC=C1N; reaction energy -0.07 ± 0.03 eV
3. C[C@@H]1C=C[C@]1(N)CCS; reaction energy +1.13 ± 0.03 eV
4. C=C[C@]1(N)[C@H](C)C[C@@H]1S; reaction energy +0.89 ± 0.03 eV
5. CC1CCSCCC1=N; reaction energy -0.22 ± 0.03 eV
6. CCCC1SCCC1=N; reaction energy -0.27 ± 0.03 eV
7. CCS[C@H]1C[C@@H](C)C1=N; reaction energy +0.60 ± 0.03 eV

---

# CC(OCO)N(CCl)CBr
1. Br.C=NCCl.C=O.CC=O; reaction energy +2.17 ± 0.03 eV
2. C=O.CC(O)N(CCl)CBr; reaction energy +0.80 ± 0.03 eV
3. C=CN(CCl)CBr.OCO; reaction energy +0.81 ± 0.03 eV
4. CCN(CCl)CBr.O=CO; reaction energy -0.27 ± 0.03 eV
5. CC(=O)N(CCl)CBr.CO; reaction energy -0.06 ± 0.03 eV

---

# BrC1ONCS1.CC1=C2PC12
1. BrC1O[N-]CS1.CC1=C[PH+]=C1; reaction energy -0.43 ± 0.09 eV
2. CC1=CP[C@@H]1[C@@]1(Br)ONCS1; reaction energy -3.48 ± 0.03 eV

---

# C#CCOC=N.CCO[SiH2]O
1. CCO[SiH](O)/C=C/COC=N; reaction energy -2.06 ± 0.03 eV
2. C=C(COC=N)[SiH](O)OCC; reaction energy -2.14 ± 0.03 eV
3. C=C(COC=N)O[SiH2]OCC; reaction energy -1.23 ± 0.03 eV
4. CCO[SiH2]O/C=C/COC=N; reaction energy -1.26 ± 0.03 eV

---

# C[C@@H]1O[C@@H](N(C)C)C/C1=C/N
1. C.CN(C)C1CC(C=N)=CO1; reaction energy +0.42 ± 0.03 eV
2. C=C/C(=C\N)CC(O)N(C)C; reaction energy +0.37 ± 0.03 eV
3. C/C=C(\CN)CC(=O)N(C)C; reaction energy -0.58 ± 0.03 eV

---

# C[C@@](F)(N=O)[C@H](N)CN
1. C[C@]1(F)[C@H](N)CNN1O; reaction energy -0.11 ± 0.03 eV
2. C/C(F)=N\O.N=CCN; reaction energy +0.20 ± 0.03 eV
3. CC(F)(N=O)[C-](N)C[NH3+]; reaction energy +2.43 ± 0.03 eV
4. C=C(N=O)C(N)CN.F; reaction energy +0.58 ± 0.03 eV